Computed reactant, transition state and product (electronic energies, gas phase; machine-learned potential, ±0.6 kcal/mol)

CC#CNC(C)C → C=CC.CC=C=N (loss of propene)

Reactant (Å):
C 1.486 -2.620 1.340
C 1.292 -1.313 0.717
C 1.152 -0.234 0.193
N 0.971 0.949 -0.451
C -0.425 1.348 -0.708
C -1.074 0.335 -1.632
C -1.223 1.533 0.575
H 1.626 -3.400 0.593
H 2.366 -2.606 1.981
H 0.631 -2.891 1.958
H 1.508 1.692 -0.029
H -0.354 2.304 -1.229
H -0.502 0.233 -2.552
H -1.118 -0.641 -1.148
H -2.089 0.642 -1.877
H -2.246 1.837 0.353
H -0.772 2.294 1.211
H -1.255 0.596 1.132

Transition state (Å), 50.1 kcal/mol above it:
C 1.279 -2.711 0.569
C 0.964 -1.270 0.499
C 1.322 -0.080 0.725
N 1.216 1.173 0.472
C -0.481 1.278 -0.742
C -0.871 -0.033 -1.066
C -1.330 2.100 0.185
H 1.380 -3.134 -0.430
H 2.218 -2.871 1.097
H 0.498 -3.263 1.088
H 0.873 1.700 1.271
H 0.118 1.820 -1.457
H -0.614 -0.402 -2.050
H -0.082 -0.815 -0.294
H -1.835 -0.364 -0.693
H -2.220 2.453 -0.338
H -0.800 2.974 0.560
H -1.662 1.499 1.032

Product (Å), at 7.9 kcal/mol:
C 1.884 -2.428 1.021
C 1.102 -1.243 0.528
C 1.429 -0.004 0.801
N 1.814 1.156 0.954
C -1.225 1.233 -1.314
C -1.681 0.033 -1.674
C -1.677 1.980 -0.101
H 2.222 -3.040 0.186
H 2.760 -2.110 1.582
H 1.275 -3.057 1.669
H 1.453 1.604 1.793
H -0.475 1.715 -1.929
H -1.324 -0.459 -2.566
H 0.216 -1.387 -0.075
H -2.429 -0.481 -1.084
H -2.149 2.923 -0.379
H -0.828 2.225 0.537
H -2.392 1.396 0.477

Changing bonds at start, saddle and product (Å; atoms numbered as listed): N4-C5 1.47, 2.09, 3.79; C6-H14 1.09, 1.35, 2.86; C2-H14 3.12, 1.39, 1.08


CCC(Br)(NO)OC(C)=O → Br.CC/C(=N/O)OC(C)=O (loss of hydrogen bromide)

Reactant (Å):
C 1.721 0.801 -1.039
C 0.623 -0.135 -1.527
C -0.653 -0.029 -0.702
Br -1.844 -1.560 -1.181
N -1.282 1.219 -0.995
O -2.542 1.328 -0.353
O -0.486 -0.019 0.693
C 0.184 -1.031 1.311
C 0.084 -0.869 2.796
O 0.749 -1.916 0.737
H 2.579 0.734 -1.705
H 1.382 1.834 -1.015
H 2.056 0.523 -0.042
H 0.344 0.101 -2.555
H 0.958 -1.166 -1.511
H -1.500 1.237 -1.984
H -2.362 1.937 0.368
H -0.920 -1.154 3.106
H 0.809 -1.516 3.275
H 0.241 0.168 3.080

Transition state (Å), 23.2 kcal/mol above it:
C 1.905 0.734 -1.187
C 0.629 -0.079 -1.428
C -0.418 0.317 -0.449
Br -2.229 -1.499 -1.916
N -1.338 1.166 -0.854
O -2.317 1.501 0.066
O -0.391 0.105 0.844
C 0.396 -0.914 1.461
C -0.108 -1.074 2.850
O 1.276 -1.478 0.910
H 2.638 0.467 -1.943
H 1.711 1.803 -1.263
H 2.336 0.521 -0.212
H 0.217 0.106 -2.417
H 0.809 -1.144 -1.346
H -1.734 0.848 -1.756
H -2.527 2.416 -0.145
H -1.153 -1.370 2.816
H 0.488 -1.823 3.359
H -0.049 -0.118 3.368

Product (Å), at -0.2 kcal/mol:
C 1.902 1.370 -1.182
C 1.080 0.088 -1.277
C -0.117 0.111 -0.397
Br -3.405 -0.100 -3.319
N -1.294 0.052 -0.872
O -2.279 0.053 0.107
O 0.103 0.242 0.957
C 0.086 -0.940 1.659
C 0.155 -0.682 3.128
O 0.017 -2.004 1.119
H 2.804 1.277 -1.783
H 1.334 2.224 -1.545
H 2.198 1.570 -0.153
H 0.744 -0.086 -2.297
H 1.682 -0.771 -0.973
H -2.242 -0.041 -2.461
H -3.090 -0.034 -0.408
H -0.829 -0.361 3.466
H 0.429 -1.600 3.637
H 0.862 0.112 3.350

Changing bonds at start, saddle and product (Å; atoms numbered as listed): C3-Br4 2.00, 2.96, 4.40; N5-H16 1.01, 1.03, 1.85; Br4-H16 2.93, 2.40, 1.45